Lowest calculated barriers found (gas phase, electronic energies; products in contact; closed-shell steps only)

From CS/C(N)=C1/CCCS1
* C[SH+]/C([NH-])=C1/CCCS1, barrier 257 ± 3 kJ/mol   energy change 238 ± 3 kJ/mol
* C=CCC(=S)C(N)SC, barrier 336 ± 3 kJ/mol   energy change 92 ± 3 kJ/mol
* CSC1=C(N)CCCS1, barrier 457 ± 9 kJ/mol   energy change -16 ± 3 kJ/mol

* * *

From C[C@@]12N[C@@H](C=C(CF)O1)O2
* CC(=O)N/C=C\C(=O)CF, barrier 60 ± 3 kJ/mol   energy change -181 ± 3 kJ/mol
* CC(=N)O/C(=C\C=O)CF, barrier 124 ± 3 kJ/mol   energy change -50 ± 3 kJ/mol

* * *

From C1O[C@@H]1[C@@H]1C[Br+]1
* BrCC1C=[O+]C1, barrier 50 ± 2 kJ/mol   energy change -86 ± 2 kJ/mol
* C=[O+]/C=C/CBr, barrier 59 ± 2 kJ/mol   energy change -45 ± 2 kJ/mol
* BrCCC1C=[O+]1, barrier 178 ± 2 kJ/mol   energy change 4 ± 2 kJ/mol

* * *

From CC(=O)OC(=[OH+])C1=CCC1
* CC(=[OH+])OC(=O)C1=CCC1, barrier 17 ± 2 kJ/mol   energy change 8 ± 2 kJ/mol
* CC1=[O+]C2CCC2=C(O)O1, barrier 99 ± 2 kJ/mol   energy change 58 ± 2 kJ/mol
* C=C=O.OC(=[OH+])C1=CCC1, barrier 101 ± 2 kJ/mol   energy change 96 ± 2 kJ/mol